Loss of acetone, calculated reaction energy and barrier (electronic energies, gas phase; products apart; closed-shell steps only; ±0.7 kcal/mol)

reaction energy, barrier in kcal/mol
CCC(=N)C(C)C(C)(C)O | CC(C)=O.CCC(=N)CC | +12 | 88
CC(=O)CC(=N)COC(F)(F)F | CC(C)=O.N#CCOC(F)(F)F | +12 | 100
CC(C)(O)OC#CO | CC(C)=O.O=C=CO | -16 | 20
C=CCCC(=N)CC(C)=O | C=CCCC#N.CC(C)=O | +5 | 92
CC(C)(O)OC#CO | CC(C)=O.OC#CO | +13 | 41
C=C(C)OP(C)OC | C=POC.CC(C)=O | +29 | 50
CC(=O)CCC(=N)CC(C)=O | CC(=O)CCC#N.CC(C)=O | +7 | 94
CC(=O)CC(=N)CC(F)F | CC(C)=O.N#CCC(F)F | +8 | 95